OCCCBr with 13 partners: lowest calculated barriers found (gas phase, no zero-point energy; relative to separate molecules; products apart, ions in contact; closed-shell steps only; ±2 kJ/mol)

| partner | products | barrier (kJ/mol) | reaction energy (kJ/mol) |
|---|---|---|---|
| methylenetrimethylphosphorane | CP(C)(C)(C)OCCCBr | -3 | -98 |
| formonitrile oxide | O/N=C\OCCCBr | 108 | -114 |
| N,N-dimethylvinylamine | CC(OCCCBr)N(C)C | 139 | -64 |
| acetic acid | CC(O)(O)OCCCBr | 155 | +3 |
| hydroxyborane | OBC(Br)CCO.[H][H] | 182 | +2 |
| hydrogen bromide | BrCCCBr.O | 194 | -38 |
| water | Br.OCCCO | 201 | +36 |
| 1-methoxybutadiene | CO/C=C\C(C)OCCCBr | 212 | -65 |
| hydrogen chloride | ClCCCBr.O | 214 | -29 |
| hydrogen cyanide | N=COCCCBr | 227 | -59 |
| hydroxylamine | OCCC[NH2+]O.[Br-] | 227 | -64 |
| methyl vinyl ether | COC(Br)CCCCO | 256 | -100 |
| methanethiol | CSCCCBr.O | 276 | -47 |